Calculated reaction path (electronic energies, gas phase; ±0.7 kcal/mol)

C/C(=C/CN)CCS → C[C@@H]1CCS[C@@H]1CN

21
reactant, positions in Å
C 1.80 -1.45 -0.35
C 0.66 -0.48 -0.49
C 0.86 0.84 -0.39
C -0.19 1.90 -0.49
N -0.58 2.52 0.79
C -0.70 -1.10 -0.73
C -1.66 -0.95 0.45
S -1.02 -1.55 2.03
H 1.94 -2.00 -1.28
H 1.58 -2.19 0.42
H 2.73 -0.94 -0.10
H 1.87 1.19 -0.19
H 0.16 2.71 -1.14
H -1.10 1.51 -0.96
H 0.22 3.00 1.19
H -0.83 1.80 1.45
H -0.57 -2.16 -0.93
H -1.17 -0.66 -1.61
H -1.98 0.09 0.57
H -2.56 -1.54 0.28
H 0.03 -0.72 2.09

21
transition state, 58.3 kcal/mol above the reactant
C 1.79 -1.41 -0.81
C 0.62 -0.73 -0.10
C 0.82 0.71 0.08
C -0.16 1.80 -0.13
N -0.48 2.59 1.07
C -0.75 -1.13 -0.61
C -1.85 -0.90 0.44
S -1.23 -0.78 2.13
H 1.81 -1.15 -1.87
H 1.69 -2.49 -0.73
H 2.74 -1.12 -0.37
H 1.77 1.01 0.51
H 0.24 2.50 -0.87
H -1.09 1.42 -0.55
H 0.32 3.15 1.34
H -0.66 1.95 1.83
H -0.72 -2.20 -0.84
H -1.01 -0.62 -1.54
H -2.39 0.04 0.27
H -2.59 -1.70 0.40
H 0.61 -1.12 0.96

21
product, -19.3 kcal/mol relative to the reactant
C 1.47 -0.87 -1.17
C 0.44 -0.95 -0.05
C 0.32 0.33 0.78
C 0.32 1.63 -0.02
N 0.10 2.84 0.75
C -0.96 -1.27 -0.55
C -1.87 -1.22 0.67
S -1.25 0.14 1.71
H 1.18 -0.14 -1.93
H 1.57 -1.83 -1.67
H 2.45 -0.58 -0.79
H 1.12 0.38 1.52
H 1.28 1.73 -0.53
H -0.45 1.58 -0.80
H 0.82 2.94 1.45
H -0.78 2.77 1.25
H -1.01 -2.25 -1.04
H -1.28 -0.52 -1.28
H -2.91 -1.03 0.42
H -1.82 -2.15 1.24
H 0.74 -1.75 0.63

Changing bonds at start, saddle and product (Å; atoms numbered as listed): S8–H21 1.34, 2.20, 2.95; C2–H21 2.67, 1.14, 1.09; C3–S8 3.89, 3.26, 1.83


C=CC1=NN(C)C(Cl)CC1 → C=CC(=C)/N=N/C.C=CCl (retro-[4+2] cycloaddition)

21
reactant, positions in Å
C 3.20 -0.85 -0.32
C 2.40 -0.21 0.54
C 0.98 0.09 0.30
N 0.39 -0.52 -0.67
N -0.93 -0.23 -0.95
C -1.54 -1.32 -1.70
C -1.73 0.37 0.03
Cl -2.20 -0.81 1.40
C -1.01 1.54 0.66
C 0.32 1.08 1.22
H 2.83 -1.20 -1.27
H 4.23 -1.04 -0.07
H 2.79 0.15 1.48
H -2.51 -0.99 -2.07
H -0.90 -1.55 -2.54
H -1.68 -2.21 -1.08
H -2.69 0.64 -0.40
H -1.64 1.99 1.43
H -0.86 2.28 -0.13
H 0.18 0.61 2.20
H 0.99 1.93 1.37

21
transition state, 66.7 kcal/mol above the reactant
C 2.94 0.40 -1.40
C 2.36 0.66 -0.22
C 1.14 0.03 0.27
N 0.46 -0.77 -0.60
N -0.65 -1.21 -0.14
C -1.39 -1.96 -1.15
C -2.00 0.54 0.44
Cl -3.04 -0.33 1.51
C -1.13 1.47 0.95
C 0.58 0.37 1.50
H 2.50 -0.31 -2.09
H 3.87 0.88 -1.67
H 2.83 1.36 0.46
H -1.25 -1.54 -2.14
H -1.03 -2.99 -1.14
H -2.44 -1.97 -0.87
H -2.28 0.48 -0.60
H -1.25 1.80 1.97
H -0.67 2.16 0.26
H -0.07 -0.34 1.98
H 1.12 1.06 2.13

21
product, +47.6 kcal/mol relative to the reactant
C 2.85 0.29 -1.23
C 2.44 0.45 0.03
C 1.19 -0.09 0.57
N 0.36 -0.77 -0.38
N -0.18 -1.79 0.08
C -1.07 -2.42 -0.89
C -2.29 1.18 -0.13
Cl -3.12 0.12 0.97
C -1.66 2.27 0.28
C 0.78 0.12 1.83
H 2.25 -0.24 -1.95
H 3.79 0.71 -1.56
H 3.05 0.99 0.74
H -1.07 -1.89 -1.84
H -0.75 -3.45 -1.02
H -2.07 -2.43 -0.45
H -2.32 0.84 -1.15
H -1.64 2.57 1.32
H -1.14 2.88 -0.45
H -0.17 -0.28 2.17
H 1.38 0.69 2.51

Bond lengths, start to saddle to product (Å; atoms in order): N5–C7 1.41, 2.28, 3.64; C9–C10 1.52, 2.11, 3.61